Calculated reaction energies (gas phase, electronic energies; products apart; closed-shell steps only; machine-learned potential, ±2 kJ/mol)

reactant: N[C@H]1CC=N[C@@H]1CO
product: N[C@H]1C[C@H]2N[C@@H]1CO2
reaction energy: -3 kJ/mol

reactant: N[C@H]1CC=N[C@@H]1CO
product: C=O.NC1C=NCC1
reaction energy: 96 kJ/mol

reactant: N[C@H]1CC=N[C@@H]1CO
product: CO.NC1C=CN=C1
reaction energy: 123 kJ/mol

reactant: N[C@H]1CC=N[C@@H]1CO
product: C/C=N\C(C=N)CO
reaction energy: 62 kJ/mol

reactant: N[C@H]1CC=N[C@@H]1CO
product: N=CC/C=N\CCO
reaction energy: 78 kJ/mol

reactant: C[C@H]1OC[Si@H](N(C)N)O[C@H]1C
product: CN[Si@]1(N)CO[C@H](C)[C@H](C)O1
reaction energy: -244 kJ/mol

reactant: C[C@H]1OC[Si@H](N(C)N)O[C@H]1C
product: C=C[C@@H](C)OC[Si@@H](O)N(C)N
reaction energy: 41 kJ/mol

reactant: C=C(C)CB(C)O
product: C=C(C)C.CB=O
reaction energy: 43 kJ/mol

reactant: C=C(C)CB(C)O
product: CC1(C)CB(O)C1
reaction energy: 40 kJ/mol

reactant: C=C(C)CB(C)O
product: CB1CC(C)CO1
reaction energy: -16 kJ/mol

reactant: C=C(C)CB(C)O
product: CCC1(C)CB1O
reaction energy: 128 kJ/mol

reactant: NCC(CO)CF
product: C=C(CN)CO.F
reaction energy: 40 kJ/mol

reactant: NCC(CO)CF
product: C=C(CO)CF.N
reaction energy: 61 kJ/mol

reactant: NCC(CO)CF
product: C=C(CN)CF.O
reaction energy: 47 kJ/mol

reactant: NCC(CO)CF
product: C=O.NCCCF
reaction energy: 79 kJ/mol

reactant: C=CCCC(Cl)c1ccco1
product: C=CC=C.Cl/C=C1\CC=CO1
reaction energy: 163 kJ/mol

reactant: C=CCCC(Cl)c1ccco1
product: C=CC[C@H]1[C@H](Cl)[C@@]12C=CCO2
reaction energy: 133 kJ/mol

reactant: C=CCCC(Cl)c1ccco1
product: C=C=CC(=O)C(Cl)CCC=C
reaction energy: 118 kJ/mol

reactant: C=CCCC(Cl)c1ccco1
product: C=CCCC(Cl)=C=CCC=O
reaction energy: 142 kJ/mol

reactant: C/C(F)=C(\Br)N(C)C
product: C=C=C(Br)N(C)C.F
reaction energy: 118 kJ/mol

reactant: C/C(F)=C(\Br)N(C)C
product: C/C(F)=C/N(C)CBr
reaction energy: -25 kJ/mol